Computed activation energies (gas phase, no zero-point energy)

C#CC(CC)SCO
  C=C=CCC.OC=S   barrier 38.1 ± 0.6 kcal/mol
  C#CC(S)CC.C=O   barrier 53.3 ± 0.6 kcal/mol  (loss of formaldehyde)
  C=C1OCSC1CC   barrier 57.0 ± 0.6 kcal/mol
  C=C.C=C=CSCO   barrier 59.1 ± 0.6 kcal/mol  (loss of ethylene)
  CCC1[C-]=C[S+]1CO   barrier 59.9 ± 0.6 kcal/mol  (ring closure (ring of 4))
  CCC1C=COCS1   barrier 74.7 ± 0.6 kcal/mol

C[C@@](O)(CN)[C@H](N)O
  CC(O)(C=O)CN.N   barrier 44.3 ± 0.6 kcal/mol  (loss of ammonia)
  CC(O)(C=N)CN.O   barrier 63.1 ± 0.6 kcal/mol  (loss of water)
  C=C(CN)C(N)O.O   barrier 75.6 ± 0.6 kcal/mol  (loss of water)

O=C1C=NC1=S
  C#N.O=C=C=S   barrier 42.6 ± 0.5 kcal/mol  (retro-[2+2] cycloaddition)
  C#[N+]C([S-])=C=O   barrier 45.6 ± 2.0 kcal/mol  (ring opening)
  O=C1N=CC1=S   barrier 48.4 ± 0.4 kcal/mol
  [C-]#[N+]C(=S)C=O   barrier 55.0 ± 0.4 kcal/mol
  S=C1OC12C=N2   barrier 59.8 ± 0.4 kcal/mol

C[C@]1(Br)C=CC[C@@]1(C)N
  Br.CC1=CC=CC1(C)N   barrier 29.7 ± 0.6 kcal/mol  (loss of hydrogen bromide)
  C[C@]1(Br)C[C@@H]2C[C@@]1(C)N2   barrier 77.6 ± 2.1 kcal/mol
  C.CC1(N)C=CC=C1Br   barrier 82.9 ± 0.6 kcal/mol  (loss of methane)
  CC(=N)C/C=C\C(C)Br   barrier 93.1 ± 0.6 kcal/mol

CCN[C@@](O)(CC)[C@H](C)F
  CCC(=O)C(C)F.CCN   barrier 38.5 ± 0.7 kcal/mol
  CC/N=C(/CC)C(C)F.O   barrier 53.6 ± 0.7 kcal/mol  (loss of water)
  CC/N=C(\CC)C(C)F.O   barrier 54.5 ± 0.7 kcal/mol  (loss of water)

CC(C)SCN(N)C(N)=S
  CC(C)SCN(N)C(=N)S   barrier 47.3 ± 0.7 kcal/mol  ([1,3] hydrogen shift)
  CC(C)SC[NH+](N)C(=N)[S-]   barrier 50.8 ± 0.7 kcal/mol  ([1,3] hydrogen shift)
  C=[N+]([NH-])C(N)=S.CC(C)S   barrier 57.5 ± 0.7 kcal/mol
  CC(C)SCN([NH-])C#[S+].N   barrier 79.0 ± 0.7 kcal/mol  (loss of ammonia)
  CSC(C)C.N=NC(N)=S   barrier 114.2 ± 0.7 kcal/mol
  [CH2-][S+](NNC(N)=S)C(C)C   barrier 117.8 ± 0.7 kcal/mol